Calculated reaction energies (gas phase, electronic energies; relative to separate molecules; products apart, ions in contact; closed-shell steps only; ±0.02 eV)

# C=C(/C=N/C)CF

| product | reaction energy (eV) | kind |
|---|---|---|
| CNC1C/C1=C/F | +1.30 |  |
| C=N/C=C(\C)CF | +0.08 | [1,5] hydrogen shift |

---

# CO/C(O)=C1\CN1

| product | reaction energy (eV) | kind |
|---|---|---|
| C=C(N)C(=O)OC | -2.54 |  |
| CO.O=C=C1CN1 | +0.83 | loss of methanol |
| COC(=O)C1=NC1.[H][H] | +0.27 | loss of hydrogen |
| CN=C=C(O)OC | -0.18 |  |

---

# CC1=CNCP1CO

| product | reaction energy (eV) | kind |
|---|---|---|
| C=O.CC1=PCNC1 | +1.10 | loss of formaldehyde |
| C=O.CC1=CNCP1 | +1.00 | loss of formaldehyde |
| C=[NH+][CH-]/C(C)=P/CO | +1.79 | ring opening |
| C=P1(O)CNC=C1C | +0.01 | [1,2] shift of a group |
| CC12CNCP1CO2 | +0.43 |  |

---

# C#CC#C/C=C(\N)C(=C)C

| product | reaction energy (eV) | kind |
|---|---|---|
| C#CC=C=CC(=N)C(=C)C | +0.38 | [1,5] hydrogen shift |

---

# NC1(S)CCCC1

| product | reaction energy (eV) | kind |
|---|---|---|
| [NH3+]C1([S-])CCCC1 | +0.92 | [1,3] hydrogen shift |
| N=C1CCCC1.S | +0.58 | loss of hydrogen sulfide |
| CCCCC(N)=S | -0.22 |  |
| N.SC1=CCCC1 | +0.57 | loss of ammonia |

---

# Cl[C@]12C[C@@]1(Br)CO2

| product | reaction energy (eV) | kind |
|---|---|---|
| C=C1COC1(Cl)Br | -0.56 |  |
| C=C(CBr)C(=O)Cl | -2.01 |  |

---

# C=C=C1SCCC1(C)C

| product | reaction energy (eV) | kind |
|---|---|---|
| C=C(C)CCSC#CC | +0.90 |  |
| C=C=C(S)C(C)(C)C=C | +0.94 |  |
| C=CC(=S)C(C)(C)C=C | +0.31 |  |
| CC#CC(C)(C)CC=S | +0.74 |  |
| CC12CCC=C1SCC2 | -1.13 |  |

---

# CC(=S)C(N)(C=O)CNN

| product | reaction energy (eV) | kind |
|---|---|---|
| CC(=S)[NH2+]/C(=C\[O-])CNN | +1.40 | [1,2] shift of a group |
| CC(=S)C(N)(C=N)C=O.N | -0.41 | loss of ammonia |
| CC=S.N=C(C=O)CNN | +1.08 |  |
| CC(=S)/C(C=O)=C/NN.N | -0.22 | loss of ammonia |

---

# CCC(O)(CO)CCl

| product | reaction energy (eV) | kind |
|---|---|---|
| CC/C(=C/Cl)CO.O | +0.79 | loss of water |
| C/C=C(/CO)CCl.O | +0.74 | loss of water |
| CCC(=O)CCCl.O | +0.02 | loss of water |
| CC/C(=C/O)CCl.O | +0.59 | loss of water |
| CCC(=O)CO.CCl | +0.53 | loss of chloromethane |
| CC.O=C(CO)CCl | +0.66 | loss of ethane |
| CCC(=O)CCl.CO | +0.78 | loss of methanol |
| C=O.CCC(O)CCl | +1.00 | loss of formaldehyde |

---

# CCC#CCC(C)F

| product | reaction energy (eV) | kind |
|---|---|---|
| C/C=C/C#CCC.F | +0.57 | loss of hydrogen fluoride |
| C=CCC#CCC.F | +0.77 | loss of hydrogen fluoride |
| C=C=CCC.C=CF | +1.36 |  |
| C=C=C(C)CC(C)F | +0.07 | [1,3] shift of a group |
| CCC#CC(F)CC | +0.18 |  |

---

# CBNOC(O)(Cl)Cl

| product | reaction energy (eV) | kind |
|---|---|---|
| CBNOC(=O)Cl.Cl | -0.33 | loss of hydrogen chloride |
| CNBCl.O=C(O)Cl | -2.94 |  |
| B=NC.Cl.O=C(O)Cl | -0.70 |  |
| CB=N.Cl.O=C(O)Cl | -1.43 |  |
| CB1NOC(Cl)(Cl)O1.[H][H] | -0.49 | loss of hydrogen |
| CBNO.O=C(Cl)Cl | +0.22 |  |

---

# C/C(O)=C\P.CN(C)C(N)F

| product | reaction energy (eV) | kind |
|---|---|---|
| C/C(O)=C\[PH-].CN(C)C=[NH2+].F | +0.82 | loss of hydrogen fluoride |
| C[C@H](O)[C@H](P)N[C@H](F)N(C)C | -0.42 | addition |